Computed reactions, easiest found (gas phase, electronic energies; reactants and products apart; closed-shell steps only; machine-learned potential)

From CC(=O)[C@@]1(C)ON[C@H]2CN21
- CC(=O)[C@@]1(C)O[NH2+][C@H]2[CH-]N21: reaction energy 66.6 ± 0.7 kcal/mol, activation energy 72.8 ± 0.7 kcal/mol
- C=C(ONC1CN1)C(C)=O: reaction energy 16.1 ± 0.7 kcal/mol, activation energy 76.6 ± 0.7 kcal/mol

From Cc1[nH]cnc1Br.F/C=C1\OC1=S
- C=C1NC=N[C@@]1(Br)[C@@H](F)[C@@H]1OC1=S: reaction energy -24.8 ± 0.9 kcal/mol, activation energy 36.7 ± 0.9 kcal/mol

From COC12CC(N)=NCN1[SiH2]2
- COC1=CC(N)=NCN[SiH2]1: reaction energy -25.6 ± 0.8 kcal/mol, activation energy 46.0 ± 0.8 kcal/mol
- COC1CC(N)=NCN=[SiH]1: reaction energy 5.6 ± 0.7 kcal/mol, activation energy 48.0 ± 0.7 kcal/mol
- COC1CC(N)=NC=N[SiH2]1: reaction energy -27.3 ± 0.8 kcal/mol, activation energy 48.4 ± 0.8 kcal/mol
- COC12CC(=N)NCN1[SiH2]2: reaction energy 2.7 ± 0.7 kcal/mol, activation energy 49.3 ± 0.7 kcal/mol
- C=NC(=C)N.COC1=N[SiH2]1: reaction energy 37.6 ± 0.7 kcal/mol, activation energy 55.1 ± 0.8 kcal/mol
- COC1(C)[SiH2]N1CN=C=N: reaction energy 20.6 ± 0.7 kcal/mol, activation energy 95.8 ± 0.7 kcal/mol

From CC(F)C(=N)C#N
- C=CC(=N)C#N.F: reaction energy 11.4 ± 0.5 kcal/mol, activation energy 64.0 ± 0.5 kcal/mol
- N#C[C@@]1(N)C[C@@H]1F: reaction energy 16.8 ± 0.5 kcal/mol, activation energy 66.0 ± 2.1 kcal/mol
- C/C(F)=C(\N)C#N: reaction energy 1.6 ± 0.5 kcal/mol, activation energy 70.9 ± 0.5 kcal/mol
- CC(F)C#N.[C-]#[NH+]: reaction energy 26.8 ± 0.5 kcal/mol, activation energy 74.8 ± 0.5 kcal/mol
- C=CF.N=C=C=N: reaction energy 71.7 ± 0.5 kcal/mol, activation energy 82.4 ± 0.5 kcal/mol
- N#C[C@@]1(N)C[C@H]1F: reaction energy 14.2 ± 0.5 kcal/mol, activation energy 87.9 ± 2.1 kcal/mol
- N=C1[C]NCC1F: reaction energy 37.9 ± 0.5 kcal/mol, activation energy 89.7 ± 0.6 kcal/mol
- C#N.CC(F)C#N: reaction energy 11.6 ± 0.5 kcal/mol, activation energy 92.4 ± 2.1 kcal/mol
- CCF.N#CC#N: reaction energy 16.4 ± 0.5 kcal/mol, activation energy 108.4 ± 2.1 kcal/mol

From C=C1[C@@H](S)C(C)(C)NC[C@@H]1C
- C[C@H]1CNC(C)(C)C(=S)[C@@H]1C: reaction energy -3.3 ± 0.8 kcal/mol, activation energy 54.4 ± 0.8 kcal/mol
- C=NC(C)(C)C(S)/C(C)=C\C: reaction energy 21.0 ± 0.8 kcal/mol, activation energy 64.1 ± 0.8 kcal/mol
- C=C(C=S)C(C)CNC(C)C: reaction energy 18.7 ± 0.8 kcal/mol, activation energy 70.6 ± 0.8 kcal/mol
- C=C([CH-][SH2+])C(C)CN=C(C)C: reaction energy 69.4 ± 0.8 kcal/mol, activation energy 72.9 ± 0.8 kcal/mol
- CC1(C)NC[C@@H]2C[C@]2(C)[C@H]1S: reaction energy 11.3 ± 0.8 kcal/mol, activation energy 89.3 ± 2.1 kcal/mol

From C=NC(=C=C(C)CC)OC
- CC/C(C)=C1\CN=C1OC: reaction energy -19.4 ± 0.7 kcal/mol, activation energy 28.5 ± 0.7 kcal/mol
- C=NC#CC(C)CC.C=O: reaction energy 19.5 ± 0.7 kcal/mol, activation energy 52.9 ± 0.7 kcal/mol
- C#N.CCC(C)C#COC: reaction energy 17.1 ± 0.7 kcal/mol, activation energy 53.4 ± 0.7 kcal/mol
- C=O.CCC(C)=C=C=NC: reaction energy 18.4 ± 0.7 kcal/mol, activation energy 58.1 ± 0.7 kcal/mol

From BN(CC)CC
- [BH3-]/[N+](=C\C)CC: reaction energy 24.1 ± 0.4 kcal/mol, activation energy 53.4 ± 0.4 kcal/mol
- C=[N+]([BH2-]C)CC: reaction energy 24.0 ± 0.4 kcal/mol, activation energy 66.7 ± 0.4 kcal/mol
- CCN1BCC1.[H][H]: reaction energy 31.8 ± 0.4 kcal/mol, activation energy 70.8 ± 0.4 kcal/mol
- B=NCC.CC: reaction energy 16.2 ± 0.4 kcal/mol, activation energy 82.3 ± 0.4 kcal/mol
- B[N+](=C)[CH-]C.C: reaction energy 64.0 ± 2.1 kcal/mol, activation energy 98.4 ± 2.0 kcal/mol

From C=C(CC)/C(F)=C/CCl
- C=C/C(F)=C(/CC)CCl: reaction energy 0.6 ± 0.6 kcal/mol, activation energy 52.5 ± 0.7 kcal/mol
- CC/C(C)=C(F)/C=C/Cl: reaction energy -0.4 ± 0.6 kcal/mol, activation energy 75.3 ± 0.7 kcal/mol
- CC1(/C(F)=C/CCl)CC1: reaction energy 7.7 ± 0.6 kcal/mol, activation energy 76.5 ± 2.1 kcal/mol
- CCC(=C=CCCl)CF: reaction energy 16.5 ± 0.6 kcal/mol, activation energy 77.3 ± 0.6 kcal/mol

From C[C@@]1(CON)C[C@H]1O
- CC(C)(C=O)CON: reaction energy -19.6 ± 0.6 kcal/mol, activation energy 70.4 ± 0.6 kcal/mol
- CC(CC=O)CON: reaction energy -17.4 ± 0.6 kcal/mol, activation energy 72.7 ± 0.6 kcal/mol

From C=C(C(C)=N)C(C)(C)N
- CC(C)(N)C1(C)CC1=N: reaction energy 19.7 ± 0.6 kcal/mol, activation energy 74.9 ± 2.1 kcal/mol
- C=CC(C)=N.CC(C)=N: reaction energy 15.4 ± 0.6 kcal/mol, activation energy 84.5 ± 0.6 kcal/mol
- C.C=C(C(C)=N)C(C)=N: reaction energy 12.9 ± 0.6 kcal/mol, activation energy 84.6 ± 2.1 kcal/mol
- C=CC(C)(C)N.CC#N: reaction energy 6.8 ± 0.6 kcal/mol, activation energy 99.2 ± 0.7 kcal/mol
- C.C=C1C(=N)NC1(C)C: reaction energy 17.9 ± 0.6 kcal/mol, activation energy 99.7 ± 0.6 kcal/mol
- C.C=C(C#N)C(C)(C)N: reaction energy 2.7 ± 0.6 kcal/mol, activation energy 100.0 ± 0.6 kcal/mol

From CC(C)=C1OCSCS1
- CC1(C)CSCSC1=O: reaction energy -25.1 ± 0.6 kcal/mol, activation energy 54.1 ± 2.1 kcal/mol
- C=O.C=S.CC(C)=C=S: reaction energy 57.2 ± 0.6 kcal/mol, activation energy 66.7 ± 0.6 kcal/mol
- C=[O+]C(SC[S-])=C(C)C: reaction energy 73.4 ± 2.1 kcal/mol, activation energy 74.3 ± 2.1 kcal/mol
- [CH2-][S+]1C(=C(C)C)OC1S: reaction energy 55.1 ± 0.7 kcal/mol, activation energy 97.7 ± 0.6 kcal/mol

From O=C1[C@@H](Cl)CC[C@]1(O)F
- F.O=C1CCC(Cl)C1=O: reaction energy 13.7 ± 0.6 kcal/mol, activation energy 46.7 ± 0.6 kcal/mol
- O[C@@]12O[C@]1(F)CC[C@@H]2Cl: reaction energy 19.7 ± 0.6 kcal/mol, activation energy 48.7 ± 0.6 kcal/mol
- F.O=C1C(O)=CCC1Cl: reaction energy 9.9 ± 0.6 kcal/mol, activation energy 53.0 ± 0.7 kcal/mol
- O=C1[C@H](F)CC[C@@]1(O)Cl: reaction energy 5.3 ± 0.6 kcal/mol, activation energy 67.2 ± 0.7 kcal/mol
- O=C1C[C@@H](Cl)C[C@]1(O)F: reaction energy -2.8 ± 0.6 kcal/mol, activation energy 74.0 ± 0.7 kcal/mol
- O.O=C1C(F)=CCC1Cl: reaction energy 19.7 ± 0.6 kcal/mol, activation energy 82.5 ± 0.7 kcal/mol